[R]CC=C=O with formic acid (addition): calculated barriers against R (gas phase, electronic energies; relative to separate molecules; lowest routes found; from a machine-learned potential, ±0.6 kcal/mol)

R = cyanomethyl: N#CCCC=C=O.O=CO → N#CCCCC(=O)OC=O

R,barrier / kcal/mol,reaction energy / kcal/mol
acetamido,13,-28
chloromethyl,14,-26
cyanomethyl,14,-27
methoxymethyl,13,-25
trimethylsilyl,14,-26
H,14,-25
phenyl,14,-26